Loss of methane, calculated barrier and reaction energy (gas phase, no zero-point energy; products apart; closed-shell steps only)

barrier, reaction energy in kJ/mol
CN(C)/C=C\P | C.C/N=C/C=P | 283 ± 2 | 24 ± 2
C=CC(OC(C)=N)C(=O)OC | C.C=CC(OC#N)C(=O)OC | 451 ± 3 | 121 ± 3
C=C(C)/C(C)=C(/O)[SiH3] | C.C=C(C)C([SiH3])=C=O | 347 ± 2 | 9 ± 2
C/C=C(\N)C(C)(O)O | C.C/C=C(\N)C(=O)O | 332 ± 2 | -22 ± 2
CC1=C(OCO)C(C)C1 | C.CC1=C(OCO)C=C1 | 414 ± 9 | 258 ± 2
CC(C)N1CC1(C)O | C.CC(C)N1CC1=O | 385 ± 2 | 65 ± 2
CC(=O)/C(=C/O)CC(C)N | C.CC(=O)/C(=C/O)CC=N | 397 ± 9 | 73 ± 3
CC(=O)N/C=C/P | C.O=C=N/C=C/P | 358 ± 2 | 72 ± 2
C=C(O)CC(C)(O)F | C.C=C(O)CC(=O)F | 381 ± 2 | 33 ± 2
CO[C@@](C)(CF)[C@@H](C)N | C.COC(C)(C=N)CF | 356 ± 9 | 72 ± 3
CCOCN=C=C(C)N | C.CCO/C=N/C#CN | 362 ± 9 | 73 ± 3
C[C@H]1[C@H](C)C[C@H](N)C[C@@H]1C | C.CC1=C[C@@H](C)C[C@@H](N)C1 | 420 ± 9 | 73 ± 3
C[C@@H]1NCN(C)[Si@H]1C | C.CC1=[SiH]N(C)CN1 | 410 ± 2 | 214 ± 2